Loss of ethylene: 12 computed examples (gas phase, electronic energies; products apart; closed-shell steps only; from a machine-learned potential)

reaction energy, barrier in kcal/mol
- C#CC(C)/C(=C\C)OCC → C#CC(C)C(=O)CC.C=C: 6 ± 1, 46 ± 1
- CCO/C(=C/OC)CN → C=C.COCC(=O)CN: 8 ± 1, 48 ± 1
- C=CC(C#CN)CC → C/C=C\C#CN.C=C: 20 ± 1, 57 ± 1
- CCN(C=C=S)SC → C=C.CS/N=C\C=S: 9 ± 1, 60 ± 1
- CCC/C(Br)=N/CO → C=C.C=C(Br)NCO: 35 ± 1, 63 ± 1
- CCN1CCCN=C1C → C=C.CC1=NCCCN1: 21 ± 1, 66 ± 1
- CCN(C(=O)[C@@H](C)S)[C@@H](C)N → C=C.C[C@@H](N)/N=C(/O)[C@@H](C)S: 34 ± 1, 66 ± 1
- CCN(C)[C@@H](N)[C@H](C)OC → C=C.CN[C@@H](N)[C@H](C)OC: 18 ± 1, 68 ± 1
- CCOCC(=S)CC → C=C.CCOCC=S: 32 ± 1, 68 ± 2
- CCNCC(C)(C)C=S → C=C.CC(C)(C=S)CN: 20 ± 1, 72 ± 1
- C=C1CCCN1 → C=C.N=C1CC1: 56 ± 1, 95 ± 1
- CCC[C@@H](CC)[C@@](F)(S)SC → C=C.CC[C@H](C)[C@@](F)(S)SC: 25 ± 1, 97 ± 2